Isomers, calculated energies in kcal/mol (electronic energies, gas phase; best shapes found; ±0.5 kcal/mol)

| isomer | energy |
|---|---|
| CSNC(C)(C)O | 0.0 |
| CSC(C)(C)NO | 30.3 |
| CONC(C)(C)S | 37.3 |
| CSC(C)(C)[NH2+][O-] | 49.0 |